Easiest reactions found, calculated (electronic energies, gas phase; reactants and products apart; closed-shell steps only; machine-learned potential)

reactant: C[Si@H](N)CO[C@H]1S[C@@H]1O
product: C[Si@H](N)CO[C@@H](S)C=O
reaction energy: -3.1 ± 0.6 kcal/mol
barrier: 33.1 ± 0.6 kcal/mol

reactant: C[Si@H](N)CO[C@H]1S[C@@H]1O
product: C[Si@H](N)CO[C@@H](O)C=S
reaction energy: -2.1 ± 0.6 kcal/mol
barrier: 45.5 ± 0.6 kcal/mol

reactant: C[Si@H](N)CO[C@H]1S[C@@H]1O
product: C[SiH](N)CO/C(S)=C/O
reaction energy: 1.8 ± 0.6 kcal/mol
barrier: 59.6 ± 2.1 kcal/mol

reactant: C[Si@H](N)CO[C@H]1S[C@@H]1O
product: C[Si](C)(N)O[C@H]1S[C@@H]1O
reaction energy: -51.5 ± 0.6 kcal/mol
barrier: 62.2 ± 0.6 kcal/mol

reactant: C[Si@H](N)CO[C@H]1S[C@@H]1O
product: C[SiH](N)CO.[OH+]=C=C[S-]
reaction energy: 60.9 ± 0.6 kcal/mol
barrier: 76.6 ± 0.6 kcal/mol


reactant: N#Cc1ccc([C@H](O)[C@@H](O)CO)cc1
product: C=O.N#Cc1ccc(C(O)CO)cc1
reaction energy: 22.4 ± 1.0 kcal/mol
barrier: 109.6 ± 1.0 kcal/mol


reactant: C[C@H]1PCN[C@@H]1O
product: CC(C=O)PCN
reaction energy: 8.7 ± 0.5 kcal/mol
barrier: 39.9 ± 0.5 kcal/mol

reactant: C[C@H]1PCN[C@@H]1O
product: CC1C=NCP1.O
reaction energy: 8.3 ± 0.5 kcal/mol
barrier: 50.2 ± 0.5 kcal/mol

reactant: C[C@H]1PCN[C@@H]1O
product: C/C=C\NCPO
reaction energy: 5.3 ± 0.5 kcal/mol
barrier: 65.0 ± 0.6 kcal/mol

reactant: C[C@H]1PCN[C@@H]1O
product: CCPC/N=C\O
reaction energy: 8.6 ± 0.5 kcal/mol
barrier: 75.9 ± 0.5 kcal/mol

reactant: C[C@H]1PCN[C@@H]1O
product: CCPCNC=O
reaction energy: -5.7 ± 0.5 kcal/mol
barrier: 79.0 ± 0.5 kcal/mol


reactant: COC#COC1(Cl)NN1
product: COC(=C=O)NC(=N)Cl
reaction energy: -80.7 ± 0.6 kcal/mol
barrier: 34.0 ± 0.7 kcal/mol

reactant: COC#COC1(Cl)NN1
product: COC=C=O.ClC1=NN1
reaction energy: -0.8 ± 0.6 kcal/mol
barrier: 36.8 ± 0.6 kcal/mol

reactant: COC#COC1(Cl)NN1
product: COC#COC(=N)NCl
reaction energy: -18.7 ± 0.6 kcal/mol
barrier: 46.7 ± 2.1 kcal/mol


reactant: C/C=C(S)\C(=C\C)C(C)C
product: C/C=C(/C(=S)CC)C(C)C
reaction energy: -1.5 ± 0.7 kcal/mol
barrier: 52.1 ± 0.7 kcal/mol

reactant: C/C=C(S)\C(=C\C)C(C)C
product: C/C=C1/SC1(CC)C(C)C
reaction energy: 0.7 ± 0.7 kcal/mol
barrier: 53.1 ± 0.7 kcal/mol

reactant: C/C=C(S)\C(=C\C)C(C)C
product: C.C=CC(=C\C)/C(S)=C\C
reaction energy: 17.4 ± 0.7 kcal/mol
barrier: 84.5 ± 0.7 kcal/mol


reactant: C=C=CC(C)=O.CCC1C=C1O
product: C=C[C@H](C(C)=O)[C@H]1C(O)=C1CC
reaction energy: -39.5 ± 0.5 kcal/mol
barrier: 27.0 ± 0.5 kcal/mol

reactant: C=C=CC(C)=O.CCC1C=C1O
product: C=C[C@H](C(C)=O)[C@H]1C(=O)[C@H]1CC
reaction energy: -51.7 ± 0.5 kcal/mol
barrier: 31.6 ± 0.5 kcal/mol


reactant: C#CC[C@H](O)[C@H](O)CO
product: C=C=C.O=CC(O)CO
reaction energy: 15.2 ± 0.4 kcal/mol
barrier: 45.6 ± 0.4 kcal/mol

reactant: C#CC[C@H](O)[C@H](O)CO
product: C#C/C=C/C(O)CO.O
reaction energy: 13.6 ± 0.4 kcal/mol
barrier: 69.2 ± 0.4 kcal/mol

reactant: C#CC[C@H](O)[C@H](O)CO
product: C#CCC(O)/C=C\O.O
reaction energy: 11.9 ± 0.4 kcal/mol
barrier: 76.8 ± 0.4 kcal/mol

reactant: C#CC[C@H](O)[C@H](O)CO
product: C=C1C[C@@H]([C@H](O)CO)O1
reaction energy: -6.4 ± 0.4 kcal/mol
barrier: 76.8 ± 0.4 kcal/mol

reactant: C#CC[C@H](O)[C@H](O)CO
product: C#CCC(O)C(=C)O.O
reaction energy: 8.8 ± 0.4 kcal/mol
barrier: 76.8 ± 0.4 kcal/mol


reactant: N#Cc1cc[nH]n1.O=C1[C@H]2N[Si@@H]12
product: N=C(OC1=[Si]2NC12)c1cc[nH]n1
reaction energy: -22.7 ± 0.8 kcal/mol
barrier: 34.3 ± 1.1 kcal/mol